Calculated reaction energies (gas phase, electronic energies; relative to separate molecules; products apart, ions in contact; closed-shell steps only; machine-learned potential)

reaction, reaction energy (kcal/mol)
C=CC#CPN1OS1 -> C=CC#C[PH]#[N+]S[O-] | -70.9 ± 0.6
CCC1(F)SN1OC -> CC/C(F)=[N+](\[S-])OC | 4.2 ± 0.6
CCC1(F)SN1OC -> CC/C(=N/OC)SF | -7.2 ± 0.6
CNOC(F)CC(C)C -> CNO/C=C/C(C)C.F | 20.4 ± 0.6
CNOC(F)CC(C)C -> CNO/C=C\C(C)C.F | 20.4 ± 0.6
CNOC(F)CC(C)C -> C=N.CC(C)CC(O)F | -18.0 ± 0.6
C=CCC(=S)N(C)C=O -> C=C/C=C([S-])\[N+](C)=C/O | 29.2 ± 0.6
C=CCC(=S)N(C)C=O -> C=C/C=C(/S)N(C)C=O | 6.8 ± 0.6
C=CCC(=S)N(C)C=O -> CN1C(=S)C=CCC1O | -10.4 ± 0.6
C=CCC(=S)N(C)C=O -> C#C.C=C(S)N(C)C=O | 49.6 ± 0.6
C=C/N=C(\F)Cl.C=C=C1SC1=O -> C=C(CC=[N+]=C(F)Cl)C([S-])=C=O | -16.3 ± 2.2
C=C/N=C(\F)Cl.C=C=C1SC1=O -> C=CN1C(=O)C(=S)C(=C)C1(F)Cl | -74.0 ± 0.9
C=C/N=C(\F)Cl.C=C=C1SC1=O -> C#C[C@@]1([C@@](F)(Cl)NC=C)SC1=O | -20.6 ± 0.9
CC1(C#N)NS1.S=C(Br)C1=CC1 -> CC1(C(=N)C2(C(=S)Br)C=C2)NS1 | -14.5 ± 0.9
CC(C)(C)c1c[nH]c2ccccc12 -> CC(C)(C)C1=c2ccccc2=NC1 | 27.8 ± 0.9
C#CN(C)C(N)SC(C)=O -> C=C=NC.CC(=O)SC=N | 2.7 ± 0.7
C#CN(C)C(N)SC(C)=O -> C#CN(C)[C@@H]1N[C@@](C)(O)S1 | 15.6 ± 0.7
C#CN(C)C(N)SC(C)=O -> C#CNC.CC(=O)SC=N | 18.6 ± 0.7
C#CN(C)C(N)SC(C)=O -> C#CN(C)C(N)S.C=C=O | 34.5 ± 0.7
C#CN(C)C(N)SC(C)=O -> C#CN(C)C(N)SC(=C)O | 22.5 ± 0.7
CC(C)C(=O)C1CC1 -> CC(C)C1=CCCO1 | -2.0 ± 0.3
CC(C)C(=O)C1CC1 -> C/C=C/C(=O)C(C)C | -6.2 ± 0.3
CC(C)C(=O)C1CC1 -> CC(C)=C(O)C1CC1 | 13.7 ± 0.3
CC(C)C(=O)C1CC1 -> C1CC1.CC(C)=C=O | 34.0 ± 0.3
CC(C)C(=O)C1CC1 -> CCC.O=C=C1CC1 | 42.4 ± 0.3
C/C=C1\NO1.O=C1OBS1 -> CC1[NH+]=C1O[BH-]1OC(=O)S1 | -58.9 ± 0.7
NC(Br)O[SiH3] -> NC=O.[SiH3]Br | -2.4 ± 0.3
NC(Br)O[SiH3] -> [Br-].[NH2+]=CO[SiH3] | 7.4 ± 0.4
NC(Br)O[SiH3] -> N=CBr.O[SiH3] | 15.6 ± 0.3
NC(Br)O[SiH3] -> NC(=O)Br.[SiH4] | 25.1 ± 0.4
CC(C)=C(N)SC(Cl)CN -> CC(C)C(N)=S.N/C=C\Cl | 2.1 ± 0.7
CC(C)=C(N)SC(Cl)CN -> CC(C)=C(N)S[C-](Cl)C[NH3+] | 52.2 ± 0.7